Calculated reactions, lowest barriers found (electronic energies, gas phase; products apart; closed-shell steps only)

reaction, barrier, reaction energy (eV)
C=C/C(=C/CC)SC -> CCC1CC=C1SC | 1.78 ± 0.02 | 0.26 ± 0.02
C=C/C(=C/CC)SC -> C/C=C\C(=C/C)SC | 2.93 ± 0.02 | -0.05 ± 0.02
C=C/C(=C/CC)SC -> C.C=CC(=S)/C=C/C | 3.02 ± 0.02 | 0.58 ± 0.02
C=C/C(=C/CC)SC -> C/C=C(/SC)C1CC1 | 3.07 ± 0.02 | 0.39 ± 0.02
C[C@@H]1CC(=N)S[C@H]1C -> C=CC(C)CC(N)=S | 2.77 ± 0.02 | 0.55 ± 0.02
C[C@@H]1CC(=N)S[C@H]1C -> C[C@H](S)[C@H](C)CC#N | 2.97 ± 0.02 | 0.32 ± 0.02
C[C@@H]1CC(=N)S[C@H]1C -> C=CC(C)CC(=N)S | 3.08 ± 0.02 | 1.05 ± 0.02
C[C@@H]1CC(=N)S[C@H]1C -> C[C@@H]1C=C(N)S[C@H]1C | 3.11 ± 0.02 | 0.32 ± 0.02
C[C@@H]1CC(=N)S[C@H]1C -> C[C@H](S)[C@H](C)C=C=N | 3.33 ± 0.02 | 1.44 ± 0.02
C[C@@H]1CC(=N)S[C@H]1C -> C/C=C(\C)CC(N)=S | 3.50 ± 0.02 | 0.39 ± 0.02
C[C@@H]1CC(=N)S[C@H]1C -> CC(=S)C(C)CC=N | 3.60 ± 0.02 | 1.03 ± 0.02
C[C@@H]1CC(=N)S[C@H]1C -> CC(C)C(C)SC#N | 4.39 ± 0.03 | 0.44 ± 0.02
C=C1S[C@@H](C)C[C@H]1N -> C=CCC(N)C(C)=S | 2.58 ± 0.02 | 0.77 ± 0.03
C=C1S[C@@H](C)C[C@H]1N -> C=CCC(N)C(=C)S | 3.06 ± 0.03 | 1.00 ± 0.02
C=C1S[C@@H](C)C[C@H]1N -> C[C@H]1C[C@H]2N[C@@]2(C)S1 | 3.07 ± 0.09 | 0.53 ± 0.02
C=C1S[C@@H](C)C[C@H]1N -> C=C(S)C(N)/C=C\C | 3.15 ± 0.09 | 1.01 ± 0.02
C=C1S[C@@H](C)C[C@H]1N -> C/C=C/C(N)C(C)=S | 3.39 ± 0.02 | 0.72 ± 0.02
C=C1S[C@@H](C)C[C@H]1N -> CC1=[S+][C-](C)CC1N | 3.49 ± 0.02 | 1.64 ± 0.02
CO[C@@]1(N)C[C@@H]1CN -> COC1(N)C[C-]1C[NH3+] | 3.29 ± 0.02 | 2.88 ± 0.02
CO[C@@]1(N)C[C@@H]1CN -> CO.NCC1C=C1N | 3.34 ± 0.02 | 1.77 ± 0.02